Calculated relative energies of isomers, kJ/mol (gas phase, electronic energies; best shapes found; machine-learned potential, ±3 kJ/mol)

isomer,energy
C=C(F)C1CCCC(=O)S1,0
C=C(F)/C=C/CCC(O)=S,62
C=C(F)C1CCC=C(O)S1,65
C=C(F)C(=S)CCCC=O,99
F/C1=C\CCCC(=S)OC1,139

isomer,energy
COC1CC=CCS1,0
C=CCCC(=S)OC,3
CO[C@@]12CC[C@@H](C1)S2,11
C=CC/C=C(\S)OC,73
C=CCSC(=C)OC,78

isomer,energy
C[C@@H]1OC(=S)C[C@H]1O,0
CCOC(=S)CC=O,39
CCOC(=S)/C=C/O,49
CCO/C(S)=C/C=O,65
CCOC1=CC(O)S1,122

isomer,energy
CC1CCC=[N+]1[B-](F)(F)F,0
F[B-](F)(F)[NH2+]C1C=CCC1,23
F[B-](F)(F)[NH+]1C=CCCC1,32
C=CCC/C=[NH+]/[B-](F)(F)F,89
C=CC[NH+](C=C)[B-](F)(F)F,138
F[B-](F)(F)[NH+]1CC2CCC21,143